Computed activation energies (gas phase, no zero-point energy; from a machine-learned potential)

Reactant: NCO/C=C(\O)OC(=O)F
Product: NCOC=C=O.O=C(O)F
Barrier: 27 ± 1 kcal/mol

Reactant: NCO/C=C(\O)OC(=O)F
Product: C=[NH2+].O=C(F)O/C([O-])=C/O
Barrier: 45 ± 2 kcal/mol

Reactant: NCO/C=C(\O)OC(=O)F
Product: C=N.O=C(F)O/C(O)=C/O
Barrier: 47 ± 1 kcal/mol